Calculated reactions, lowest barriers found (gas phase, no zero-point energy; products apart, ions in contact; closed-shell steps only; from a machine-learned potential, ±1 kcal/mol)

product, barrier, reaction energy (kcal/mol)

C=CC(OC(=O)CS(C)(=O)=O)C(F)F
CS(=O)(=O)CC(=O)OC/C=C/C(F)F	42.7	-0.6  ([3,3] sigmatropic shift)
C=CC(O/C(O)=C/S(C)(=O)=O)C(F)F	60.5	+15.5
C=CC(OC(=O)CS(=C)(=O)O)C(F)F	65.8	+45.1  ([1,3] hydrogen shift)
CS(=O)(=O)C=C=O.C[C@@H]1O[C@H]1C(F)F	72.5	+45.2
CC1OS(C)(=O)=CC(=O)OC1C(F)F	73.0	+30.4

CC(C)(C)N(CC(=O)O)[N+]#N
CC(C)=NCC(=O)O.C[N+]#N	69.9	-8.3